Calculated start, saddle point and product (gas phase, electronic energies; machine-learned potential, ±0.02 eV)

CNC(CF)N/C(O)=C(\N)[SiH3] → CNC(CF)NC#CN.O[SiH3]

Start (Å)
C 2.388 -1.060 -2.281
N 2.439 -0.111 -1.183
C 1.165 0.357 -0.717
C 1.384 1.449 0.305
F 2.204 0.967 1.321
N 0.353 -0.720 -0.103
C -1.015 -0.409 0.054
O -1.813 -0.308 -1.087
C -1.555 -0.056 1.231
N -0.762 0.115 2.375
Si -3.369 0.377 1.298
H 1.867 -0.604 -3.122
H 3.401 -1.291 -2.600
H 1.891 -2.011 -2.050
H 2.969 -0.475 -0.402
H 0.635 0.799 -1.570
H 0.447 1.764 0.761
H 1.894 2.291 -0.158
H 0.473 -1.572 -0.636
H -1.834 -1.159 -1.532
H -1.220 -0.130 3.236
H 0.149 -0.318 2.290
H -3.707 0.563 2.726
H -4.190 -0.722 0.757
H -3.675 1.621 0.571

Saddle point (Å), 1.66 eV above the start
C 1.914 -0.770 -2.700
N 2.287 0.006 -1.528
C 1.224 0.339 -0.644
C 1.696 1.285 0.431
F 2.761 0.706 1.109
N 0.618 -0.866 0.004
C -0.482 -0.786 0.676
O -1.990 -0.363 -0.726
C -1.257 -0.176 1.557
N -0.979 0.156 2.839
Si -2.983 0.167 0.729
H 1.164 -0.219 -3.264
H 2.789 -0.898 -3.333
H 1.506 -1.764 -2.483
H 3.071 -0.385 -1.028
H 0.416 0.814 -1.205
H 0.905 1.489 1.152
H 2.047 2.209 -0.022
H 0.893 -1.755 -0.385
H -2.388 -1.114 -1.172
H -1.797 0.336 3.401
H -0.170 -0.208 3.311
H -3.523 0.467 2.149
H -4.027 -0.852 0.419
H -3.178 1.536 0.196

Product (Å), 0.41 eV from the start
C 1.044 -0.103 -2.739
N 1.833 0.622 -1.755
C 1.166 0.892 -0.516
C 2.056 1.754 0.351
F 3.304 1.160 0.481
N 0.801 -0.340 0.205
C 0.143 -0.203 1.378
O -1.551 -2.076 -0.640
C -0.432 -0.062 2.433
N -0.996 0.119 3.654
Si -2.760 -1.082 -0.118
H 0.108 0.431 -2.903
H 1.586 -0.121 -3.681
H 0.801 -1.136 -2.466
H 2.706 0.150 -1.564
H 0.268 1.483 -0.741
H 1.633 1.874 1.346
H 2.196 2.720 -0.130
H 0.371 -1.033 -0.393
H -1.764 -2.993 -0.789
H -2.003 0.126 3.654
H -0.629 -0.481 4.377
H -3.086 -1.296 1.305
H -3.981 -1.335 -0.914
H -2.294 0.291 -0.348

Changing bonds at start, saddle and product (Å; atoms numbered as listed): C7–O8 1.40, 2.10, 3.23; C9–Si11 1.87, 1.95, 3.60; O8–Si11 2.93, 1.84, 1.65


COC1(Cl)BN1 → COC1=[NH+][BH-]1Cl ([1,2] shift of a group)

Start (Å)
C -0.331 -1.581 0.394
O 0.564 -0.562 0.818
C 0.647 0.499 -0.042
Cl 1.464 0.033 -1.580
B 0.557 1.980 0.376
N -0.493 1.352 -0.219
H -0.342 -2.327 1.183
H -1.337 -1.178 0.262
H 0.008 -2.033 -0.538
H 0.948 3.000 0.807
H -1.350 1.304 -0.741

Saddle point (Å), 0.62 eV above the start
C -0.441 -1.619 0.409
O 0.496 -0.668 0.940
C 0.462 0.497 0.366
Cl 1.661 0.437 -1.464
B 0.691 1.944 0.185
N -0.583 1.297 -0.038
H -0.357 -2.499 1.032
H -1.450 -1.213 0.459
H -0.166 -1.845 -0.620
H 1.227 2.981 0.279
H -1.202 1.172 -0.826

Product (Å), -1.01 eV from the start
C -0.793 -1.440 0.827
O 0.417 -0.683 1.004
C 0.503 0.393 0.271
Cl 2.400 1.240 -1.737
B 1.202 1.601 -0.432
N -0.270 0.931 -0.593
H -0.717 -2.281 1.503
H -1.656 -0.828 1.082
H -0.864 -1.788 -0.201
H 1.247 2.685 0.041
H -1.130 0.655 -1.046

Bond lengths, start to saddle to product (Å; atoms in order): C3–Cl4 1.80, 2.19, 2.89; Cl4–B5 2.91, 2.44, 1.81


C[C@H]1N[C@@]1(S)[C@H]1NO1 → C[C@@H](N)C(=S)[C@H]1NO1

Start (Å)
C -0.497 1.936 0.340
C 0.678 1.010 0.487
N 0.616 -0.172 1.361
C 0.693 -0.360 -0.083
S 2.224 -0.987 -0.757
C -0.499 -0.905 -0.798
N -0.970 -2.182 -0.344
O -1.727 -0.899 -0.134
H -0.378 2.564 -0.542
H -0.558 2.591 1.208
H -1.436 1.394 0.258
H 1.643 1.499 0.538
H -0.352 -0.339 1.631
H 2.064 -2.233 -0.293
H -0.542 -0.688 -1.861
H -1.477 -2.614 -1.117

Saddle point (Å), 1.33 eV above the start
C -0.403 1.809 0.615
C 0.739 0.866 0.375
N 0.714 -0.456 1.061
C 0.655 -0.379 -0.427
S 2.221 -1.136 -0.857
C -0.579 -0.860 -1.098
N -1.145 -2.065 -0.575
O -1.801 -0.717 -0.431
H -0.412 2.570 -0.164
H -0.272 2.313 1.572
H -1.361 1.299 0.613
H 1.729 1.303 0.394
H -0.157 -0.695 1.530
H 1.844 -1.048 0.779
H -0.608 -0.691 -2.169
H -1.683 -2.502 -1.323

Product (Å), -0.47 eV from the start
C -0.104 1.801 0.377
C 0.767 0.554 0.487
N 0.400 -0.201 1.677
C 0.702 -0.252 -0.796
S 1.956 -0.413 -1.811
C -0.568 -0.957 -1.167
N -0.969 -2.068 -0.342
O -1.722 -0.775 -0.400
H 0.181 2.399 -0.488
H 0.028 2.395 1.278
H -1.156 1.535 0.290
H 1.806 0.862 0.593
H -0.556 -0.522 1.604
H 0.978 -1.027 1.762
H -0.731 -1.038 -2.236
H -1.529 -2.684 -0.933

Changing bonds at start, saddle and product (Å; atoms numbered as listed): N3–C4 1.46, 1.49, 2.49; S5–H14 1.34, 1.68, 3.75; N3–H14 3.01, 1.31, 1.01